Calculated relative energies of isomers, kcal/mol (gas phase, no zero-point energy; best shapes found; ±0.6 kcal/mol)

CC(C)(C)/N=C/C=C/CCl < CC(C)(C)N/C=C\C=C\Cl < C=C/C=C\N(Cl)C(C)(C)C
0.0, 1.6, 30.1

CC/C=C/C=N/Cl < C/C=C\C=C/NCl < ClN/C=C\C1CC1 < CCC1C=CN1Cl < CCC=C=CNCl
0.0, 10.4, 20.0, 22.0, 26.3

CNCC#C/C(N)=C/N < CN1C/C1=C\C(N)=C\N < CN1CC#C[C@@H](N)[C@@H]1N
0.0, 4.3, 31.6

C=CC/C=C/C=N\CF < C=CCC(F)/C=C\N=C < C=C[C@@H]1C[C@H]1/C=N\CF < FC/N=C\[C@@H]1C[C@H]2C[C@H]21
0.0, 1.9, 7.4, 15.5